Easiest reactions found, calculated (electronic energies, gas phase; products apart; closed-shell steps only; machine-learned potential)

Reactant: NC[C@@]1(Cl)CN[C@H](O)C(F)=N1
Product: NCC(Cl)(CN)/N=C(/F)C=O
Barrier: 185 ± 3 kJ/mol
Reaction energy: 55 ± 3 kJ/mol

Reactant: NC[C@@]1(Cl)CN[C@H](O)C(F)=N1
Product: NCC1(Cl)CN=CC(F)=N1.O
Barrier: 247 ± 3 kJ/mol
Reaction energy: 39 ± 3 kJ/mol

Reactant: CNCC(C)(N)N
Product: CNCC(C)=N.N
Barrier: 235 ± 2 kJ/mol
Reaction energy: 50 ± 2 kJ/mol

Reactant: CNCC(C)(N)N
Product: C=C(N)CNC.N
Barrier: 292 ± 2 kJ/mol
Reaction energy: 62 ± 2 kJ/mol

Reactant: CNCC(C)(N)N
Product: CN/C=C(/C)N.N
Barrier: 293 ± 2 kJ/mol
Reaction energy: 52 ± 2 kJ/mol

Reactant: CNCC(C)(N)N
Product: C.CNCC(=N)N
Barrier: 336 ± 2 kJ/mol
Reaction energy: 28 ± 2 kJ/mol

Reactant: CC(C)C(N)C(=C=C=O)SP
Product: CC(C)C(N)C#CC(=O)PS
Barrier: 191 ± 4 kJ/mol
Reaction energy: 9 ± 3 kJ/mol

Reactant: CC(C)C(N)C(=C=C=O)SP
Product: CC(C)[C@@H]1N[C@@]1(C=C=O)SP
Barrier: 206 ± 9 kJ/mol
Reaction energy: 16 ± 3 kJ/mol

Reactant: CC(C)C(N)C(=C=C=O)SP
Product: CC(C)C(N)C=C=C=O.P=S
Barrier: 233 ± 3 kJ/mol
Reaction energy: 106 ± 3 kJ/mol

Reactant: CC(C)C(N)C(=C=C=O)SP
Product: CC(C)C1NC(=O)C=C1SP
Barrier: 315 ± 3 kJ/mol
Reaction energy: -193 ± 3 kJ/mol

Reactant: CC(C)C(N)C(=C=C=O)SP
Product: CC1(C)C(=O)C=C(SP)C1N
Barrier: 392 ± 3 kJ/mol
Reaction energy: -152 ± 3 kJ/mol